Retro-[2+2] cycloaddition, calculated barrier and reaction energy (gas phase, electronic energies; products apart; closed-shell steps only; machine-learned potential)

barrier, reaction energy in kJ/mol
- C=C=NN1CCC1(C)N → C=C.C=C=N/N=C(/C)N: 293 ± 3, 24 ± 3
- FCCN1C=NC1 → C#N.C=NCCF: 209 ± 9, -11 ± 2
- CC1(C)OC(=O)/C1=C\N → CC(C)=O.NC=C=C=O: 261 ± 3, 146 ± 3
- CCC1=C(C)CC1C[SiH3] → C=CC[SiH3].CC#CCC: 345 ± 9, 130 ± 3
- C=C[C@H]1C(=O)O[C@@]1(O)F → C=C/C=C(/O)F.O=C=O: 152 ± 3, -30 ± 3
- C=C1N([SiH3])CC1(COC)PF → C=C(COC)PF.C=C=N[SiH3]: 284 ± 3, 88 ± 3
- CCC1=NCC1S → C=CS.CCC#N: 228 ± 9, -5 ± 2
- O=C(F)P1CCN1 → C=N.C=PC(=O)F: 255 ± 9, 143 ± 2
- CC(C)[C@H]1CO[C@H]1C → C=CC(C)C.CC=O: 269 ± 1, 21 ± 1
- N[C@H]1NO[C@H]1Cl → N=CN.O=CCl: 153 ± 9, -177 ± 2